Computed activation energies (gas phase, no zero-point energy; relative to separate molecules; closed-shell steps only; machine-learned potential)

C=[C:1]=C(N=[CH2:2])N=[S:3] → C=[CH:1]c1n[cH:2][s:3]n1 (rearrangement): broken C2-H4; formed C1-H4, C2-S3; barrier 236 ± 9 kJ/mol

---

C[C@@H](C(C)(C)[C@@](C)(N)[C:2]#[CH:1])[NH2:3] → C[C@H]1C(C)(C)[C@@](C)(N)[CH:2]=[CH:1][NH:3]1 (rearrangement): broken N3-H4; formed C1-N3, C2-H4; barrier 347 ± 3 kJ/mol

C#C[C@](C)(N)C(C)(C)[C@H:1]([CH3:2])[NH2:3] → C#CC(C)(N)C(C)(C)[CH:1]=[NH:3].[CH4:2] (loss of methane): broken C1-C2, N3-H4; formed C2-H4; barrier 374 ± 9 kJ/mol

---

CC/[C:1](C)=C(\N)[S:2][F:3] → CC[C:1](C)(C(N)=[S:2])[F:3] ([1,3] shift of a group): broken S2-F3; formed C1-F3; barrier 182 ± 9 kJ/mol

CC/C(=C(\N)[S:2][F:3])[CH3:1] → CCC(C(N)=[S:2])=[CH2:1].[FH:3] (loss of hydrogen fluoride): broken C1-H4, S2-F3; formed F3-H4; barrier 196 ± 9 kJ/mol

CC/[C:1](C)=[C:2](\N)[S:3][F:4] → CC[C@:1]1(C)[C@@:2](N)([F:4])[S:3]1 (rearrangement): broken S3-F4; formed C1-S3, C2-F4; barrier 200 ± 9 kJ/mol

CC/C(C)=[C:1](\[NH2:2])[S:3]F → CCC(C)=[C:1]=[NH:2].F[SH:3] (fragmentation): broken C1-S3, N2-H4; formed S3-H4; barrier 259 ± 3 kJ/mol

C/C(=C(\SF)[NH2:3])[CH2:2][CH3:1] → CC(C(SF)=[NH:3])=[CH2:2].[CH4:1] (loss of methane): broken C1-C2, N3-H4; formed C1-H4; barrier 292 ± 2 kJ/mol

---

C=C=[C:2]=NC=S.CNC(SN)[NH2:1] → C=C=[C:2](/N=C\[S-])[NH2+:1]C(NC)SN (addition): formed N1-C2; barrier 8 ± 4 kJ/mol

---

CC(C)(C)CC(=O)/[CH:1]=C(\[O-])C[CH2:2]C(=O)O → CC(C)(C)CC(=O)[CH2:1]C(=O)C/[CH:2]=C(\[O-])O ([1,4] hydrogen shift): broken C2-H3; formed C1-H3; barrier 158 ± 3 kJ/mol

---

C=[C:1]=C([C@@H](C)ON)[NH:2][C@@H:3](C)[OH:4] → C=[CH:1]C(C(C)ON)=[NH:2].C[CH:3]=[O:4] (loss of acetaldehyde): broken N2-C3, O4-H5; formed C1-H5; barrier 112 ± 3 kJ/mol

C[C@@H](ON)[C:2](=C=[CH2:1])[NH:3][C@@H:4](C)O → CC(ON)[C:2]#C[CH3:1].C[C:4](O)=[NH:3] (fragmentation): broken C2-N3, C4-H5; formed C1-H5; barrier 209 ± 3 kJ/mol

C[C@@H](ON)C(N[C@@H](C)[OH:3])=[C:2]=[CH2:1] → C[C@@H](ON)C1=[C:2]([CH3:1])[O:3][C@H](C)N1 (rearrangement): broken O3-H4; formed C1-H4, C2-O3; barrier 259 ± 3 kJ/mol

C=C=C([C@@H](C)ON)[NH:1][C@H:2](O)[CH3:3] → C=C=C(C(C)ON)[NH2:1].O[CH:2]=[CH2:3] (fragmentation): broken N1-C2, C3-H4; formed N1-H4; barrier 332 ± 3 kJ/mol